Computed reactions, easiest found (gas phase, no zero-point energy; relative to separate molecules; machine-learned potential, ±0.6 kcal/mol)

{"reactant": "CBC.CC(=O)C1=CC1", "reactions_kcal_mol": [{"product": "CB(C)[C@@H]1C[C@H]1C(C)=O", "reaction_energy": -66.7, "barrier": 0.6, "type": "addition"}, {"product": "CB(C)OC(C)C1=CC1", "reaction_energy": -51.6, "barrier": 3.7, "type": "addition"}, {"product": "CB[C@@]1(C(C)=O)C[C@H]1C", "reaction_energy": -54.5, "barrier": 7.0}, {"product": "CB(C)C1C/C1=C(\\C)O", "reaction_energy": -43.9, "barrier": 37.2, "type": "addition"}, {"product": "CBCC1C/C1=C(\\C)O", "reaction_energy": -27.2, "barrier": 44.0, "type": "addition"}]}

---

{"reactant": "CBC.NC(=O)C1=CC1", "reactions_kcal_mol": [{"product": "CB(C)[C@@H]1C[C@H]1C(N)=O", "reaction_energy": -66.8, "barrier": 1.6, "type": "addition"}, {"product": "CBCC1C/C1=C(\\N)O", "reaction_energy": -13.5, "barrier": 48.2, "type": "addition"}]}

---

{"reactant": "CBC.O=C(O)CC1=CC1", "reactions_kcal_mol": [{"product": "CB(C)OC(O)CC1=CC1", "reaction_energy": -38.9, "barrier": 7.3, "type": "addition"}, {"product": "C=C(CC(=O)O)C(C)BC", "reaction_energy": -52.3, "barrier": 14.8}]}

---

{"reactant": "CBC.NCC1=CC1", "reactions_kcal_mol": [{"product": "CB(C)[C@@H]1C[C@H]1CN", "reaction_energy": -62.4, "barrier": -1.2, "type": "addition"}, {"product": "CB[C@@]1(CN)C[C@H]1C", "reaction_energy": -51.0, "barrier": 8.1}]}

---

{"reactant": "CBC.CS(=O)C1=CC1", "reactions_kcal_mol": [{"product": "CB(C)C1(S(C)=O)CC1", "reaction_energy": -69.7, "barrier": -0.6, "type": "addition"}, {"product": "C=C(CB(C)C)S(C)=O", "reaction_energy": -69.7, "barrier": 26.0}]}

---

{"reactant": "CBC.COC(=O)C1=CC1", "reactions_kcal_mol": [{"product": "COC(=O)[C@@H]1C[C@H]1B(C)C", "reaction_energy": -68.4, "barrier": 2.4, "type": "addition"}]}